Loss of isocyanic acid, calculated (gas phase, electronic energies; closed-shell steps only; from a machine-learned potential, ±2 kJ/mol)

(barrier; kJ/mol)
- C=C(CC)C(C)C(N)=O → C=C(CC)CC.N=C=O: 369
- C=C(CC)C(C)C(N)=O → C/C=C(/C)CC.N=C=O: 229
- COCN(C)C(=N)O → CNCOC.N=C=O: 176
- CCC(S)C(N)=O → CCCS.N=C=O: 361
- CCC(O)OC#N → C/C=C/O.N=C=O: 126
- CCC(O)OC#N → CCC=O.N=C=O: 76